Isomers by computed energy, kcal/mol (gas phase, no zero-point energy; best shapes found; from a machine-learned potential)

C=NC1=CC(OC)OC1 < C=CC(OC)OCC#N < CO/C=C1\CN=C1CO < CO[C@@H]1OCC2=NC[C@H]21
0.0, 0.5 ± 0.7, 15.9 ± 0.7, 19.4 ± 0.6

CC(Cl)/C(C#N)=C1/CN1 < CC(Cl)C(=C=N)C1=NC1 < CC(Cl)C1=C=NCC1=N
0.0, 19.6 ± 0.6, 37.2 ± 0.7

N=C(CBr)OCC(F)(F)F < N=C(CBr)OC(F)(F)CF < N=C(Br)COCC(F)(F)F
0.0, 7.8 ± 0.7, 11.2 ± 0.7

COC1=C(C)CCO1 < COC(C=O)=C(C)C < C=C(C)C(=O)COC < C=C(C)C1(OC)CO1
0.0, 2.0 ± 0.3, 2.2 ± 0.3, 20.6 ± 0.3

N=C(Cc1ccccc1)OCO < OCO[C@@H]1N[C@@H]1c1ccccc1 < OCO[C@@H]1C=C2C=CC=C[C@@H]2N1
0.0, 32.0 ± 0.8, 40.5 ± 0.8

N=C(CC(N)=O)OCc1ccc(F)cc1 < N=C(/C=C(\[NH3+])[O-])OCc1ccc(F)cc1 < N=C([O-])CC(=[NH2+])OCc1ccc(F)cc1
0.0, 28.5 ± 1.1, 39.2 ± 1.1